Isomers by computed energy, kcal/mol (electronic energies, gas phase; best shapes found; machine-learned potential, ±0.7 kcal/mol)

isomer,energy
NNc1[nH]cnc1ON,0
N/N=C1/NCN=C1ON,1
C=N/C(=N/N)C(=N)ON,13
N=NC1NCN=C1ON,13
NN=C=NC/N=C/ON,27
N=NC1=C(ON)NCN1,30

isomer,energy
CN[C@H]1C(=O)S[C@H]1C(C)=O,0
C=C1[C@@H](NC)C(=O)S[C@H]1O,3
CN[C@H]1C(=O)S[C@H]2O[C@@]12C,12
CN[C@H]1C(=O)O[C@]1(C)C=S,16
CNC1=C(O)S[C@H]2O[C@@]12C,27
CN1[C@@H]2[C@]3(C)O[C@@H]3S[C@@]21O,44
CNC(=C=O)[C@]1(C)O[C@@H]1S,46